Easiest reactions found, calculated (electronic energies, gas phase; relative to separate molecules)

C=CC=C.O=CO
1. C=CC(C)OC=O; reaction energy -0.59 ± 0.01 eV, barrier 1.53 ± 0.01 eV
2. OC1CC=CCO1; reaction energy -0.41 ± 0.01 eV, barrier 1.66 ± 0.01 eV
3. C=CCCOC=O; reaction energy -0.51 ± 0.01 eV, barrier 1.74 ± 0.01 eV
4. C/C=C\CC(=O)O; reaction energy -1.15 ± 0.01 eV, barrier 1.82 ± 0.01 eV
5. C=C=CCC(O)O; reaction energy 0.51 ± 0.01 eV, barrier 2.39 ± 0.01 eV
6. C=C[C@H]1C[C@H](O)O1; reaction energy 0.41 ± 0.01 eV, barrier 2.46 ± 0.01 eV
7. C=CC(O)CC=O; reaction energy -0.12 ± 0.01 eV, barrier 2.52 ± 0.02 eV
8. C/C=C/CC(=O)O; reaction energy -1.21 ± 0.01 eV, barrier 2.88 ± 0.01 eV
C=C/C=C/S.O=CO
1. C=CC(C=S)C(O)O; reaction energy 0.10 ± 0.02 eV, barrier 1.27 ± 0.02 eV
2. O[C@H]1CC=C[C@@H](S)O1; reaction energy -0.44 ± 0.02 eV, barrier 1.45 ± 0.02 eV
3. C=C/C=C/SC(O)O; reaction energy 0.11 ± 0.02 eV, barrier 1.60 ± 0.02 eV
4. C=CCC(S)OC=O; reaction energy -0.42 ± 0.02 eV, barrier 1.60 ± 0.02 eV
5. C=CC(CS)OC=O; reaction energy -0.43 ± 0.02 eV, barrier 1.64 ± 0.02 eV
6. C/C=C\C(S)C(=O)O; reaction energy -1.00 ± 0.02 eV, barrier 2.02 ± 0.02 eV
C=C/C=C/CO.O=CO
1. OC[C@H]1C=CCO[C@H]1O; reaction energy -0.41 ± 0.02 eV, barrier 1.70 ± 0.02 eV
2. C/C=C\C(CO)C(=O)O; reaction energy -1.16 ± 0.02 eV, barrier 1.73 ± 0.02 eV
C#[N+][O-].C=C/C=C\C(=O)O
1. C=C[C@H]1ON=C[C@H]1C(=O)O; reaction energy -1.63 ± 0.03 eV, barrier 0.60 ± 0.03 eV
2. C=CC=C=C(O)O/C=N\O; reaction energy 0.88 ± 0.03 eV, barrier 1.81 ± 0.03 eV
3. C=CC(C=C=O)O/N=C\O; reaction energy -0.28 ± 0.03 eV, barrier 2.36 ± 0.03 eV
C#[N+][O-].C=C/C=C\C=O
1. O=C/C=C\C1CC=NO1; reaction energy -1.82 ± 0.03 eV, barrier 0.49 ± 0.03 eV
2. C=C[C@H]1ON=C[C@H]1C=O; reaction energy -1.59 ± 0.03 eV, barrier 0.60 ± 0.03 eV
3. C=C/C=C\C1OC=NO1; reaction energy -1.40 ± 0.03 eV, barrier 0.66 ± 0.03 eV
4. C=C/C=C\C(=O)/C=N\O; reaction energy -1.45 ± 0.03 eV, barrier 1.58 ± 0.03 eV
5. C=[N+]([O-])CC=C=CC=O; reaction energy -0.30 ± 0.03 eV, barrier 2.22 ± 0.03 eV
C#[N+][O-].C=C/C=C\c1ccc(Cl)cc1
1. C=C/C=C\C1=CC=C(Cl)[C@H]2ON=C[C@@H]12; reaction energy -0.56 ± 0.04 eV, barrier 0.89 ± 0.04 eV
2. C=C/C=C\C1=C[C@H]2ON=C[C@@]2(Cl)C=C1; reaction energy -0.45 ± 0.05 eV, barrier 1.27 ± 0.04 eV
3. C=NOC(=C)/C=C\c1ccc(Cl)cc1; reaction energy -1.04 ± 0.04 eV, barrier 2.09 ± 0.04 eV